[1,3] hydrogen shift, calculated barrier (gas phase, no zero-point energy; closed-shell steps only)

barrier in kJ/mol
- C/N=C(/O)C=C(C)C → CNC(=O)C=C(C)C: 127 ± 2
- C/N=C/C[N+](=O)[O-] → CN/C=C/[N+](=O)[O-]: 232 ± 2
- C/N=C(/C)SC → C=C(NC)SC: 265 ± 2
- C/N=C(\C)CC(C)=O → CN/C(C)=C/C(C)=O: 211 ± 2
- C/N=C(/C)C#N → C=C(C#N)NC: 284 ± 2
- C[C@@]12CNCN(C1)[C@H](S)S2 → CC12CNC[NH+](C1)C([S-])S2: 205 ± 3
- C/N=C(/CC(F)F)c1ccncc1 → CN/C(=C\C(F)F)c1ccncc1: 247 ± 4
- C/N=C(/C)C=O → C=C(C=O)NC: 268 ± 2
- C/N=C(\C)S(C)=O → [CH2-][S+](O)/C(C)=N/C: 217 ± 2
- C/N=C(\C#N)CCl → CN/C(C#N)=C/Cl: 268 ± 2
- BrC1=C=CC2=C(C2)O1 → BrC1=C=CC2C=C2O1: 192 ± 3
- C/N=C(/C)CO → CN/C(C)=C/O: 360 ± 2
- CCC/N=N/SS → CC/C=N/NSS: 269 ± 2
- C#C/C(C[N+](=O)[O-])=N/C → C#CC(/C=[N+](/[O-])O)=N/C: 253 ± 3
- C/N=C(/C)C(F)(F)F → C=C(NC)C(F)(F)F: 278 ± 2